Calculated reactions, lowest barriers found (electronic energies, gas phase; products apart; closed-shell steps only; ±0.6 kcal/mol)

product, barrier, reaction energy (kcal/mol)

C=NC(=O)NNCC
C=[NH+]/C([O-])=N/NCC	45.3	20.9
C=N/C(O)=N\NCC	55.5	13.5
C=NC(=N)O.CC=N	57.8	7.2
C=C.C=NC(=O)NN	75.2	22.1
C#N.CCNN[C]O	80.0	49.1